Calculated reactions, lowest barriers found (electronic energies, gas phase; relative to separate molecules; products apart, ions in contact; closed-shell steps only; from a machine-learned potential)

CC(O)Br.CN(C)C

| product | barrier (eV) | reaction energy (eV) | kind |
|---|---|---|---|
| CC=O.C[NH+](C)C.[Br-] | -0.27 ± 0.02 | -0.77 ± 0.03 | loss of bromide |

C=CO.CC(=O)CCCBr

| product | barrier (eV) | reaction energy (eV) | kind |
|---|---|---|---|
| CC(O)(CC=O)CCCBr | 0.92 ± 0.03 | -0.80 ± 0.03 | addition |
| C=C(CCCBr)OCCO | 2.22 ± 0.03 | 0.01 ± 0.03 | addition |
| CC(=O)C[C@H](CBr)[C@H](C)O | 3.85 ± 0.03 | -0.92 ± 0.03 | addition |
| CC(=O)CC(CBr)CCO | 4.06 ± 0.04 | -0.95 ± 0.03 | addition |

C=CO.Nc1ccc(CCBr)cc1

| product | barrier (eV) | reaction energy (eV) | kind |
|---|---|---|---|
| NC1=C[C@H](CC=O)[C@@H](CCBr)C=C1 | 1.91 ± 0.04 | 0.17 ± 0.04 | addition |
| C[C@H](O)[C@H]1C=C(N)C=C/C1=C\CBr | 2.00 ± 0.04 | 0.28 ± 0.04 | addition |
| NC1=CCC(CC=O)(CCBr)C=C1 | 2.13 ± 0.04 | 0.28 ± 0.04 | addition |
| N[C@@]1(/C=C\O)C=C[C@@H](CCBr)C=C1 | 2.85 ± 0.04 | 0.75 ± 0.04 | addition |

C=CO.CC(=O)CC(C)Br

| product | barrier (eV) | reaction energy (eV) | kind |
|---|---|---|---|
| C=C(C[C@H](C)Br)O[C@@H](C)O | 1.61 ± 0.03 | -0.47 ± 0.03 | addition |
| C/C(=C/C(C)Br)OCCO | 2.06 ± 0.03 | -0.10 ± 0.03 | addition |
| C=C(CC(C)Br)OCCO | 2.20 ± 0.03 | -0.05 ± 0.03 | addition |
| C.C=COC(=O)CC(C)Br | 3.03 ± 0.03 | -0.42 ± 0.03 |  |

C=CO.FC(F)(F)c1ccc(CCBr)cc1

| product | barrier (eV) | reaction energy (eV) | kind |
|---|---|---|---|
| O[C@H]1C[C@@]2(C(F)(F)F)C=C[C@]1(CCBr)C=C2 | 1.66 ± 0.05 | 0.05 ± 0.05 | [4+2] cycloaddition |
| O=CCC1CC(CCBr)=CC=C1C(F)(F)F | 1.96 ± 0.05 | 0.02 ± 0.05 | addition |
| O/C=C/[C@@]1(C(F)(F)F)C=C[C@H](CCBr)C=C1 | 2.59 ± 0.05 | 0.55 ± 0.05 | addition |

C=CCC(C)Br.C=CO

| product | barrier (eV) | reaction energy (eV) | kind |
|---|---|---|---|
| C[C@H](CC=O)C[C@H](C)Br | 1.18 ± 0.03 | -1.44 ± 0.03 | addition |
| C[C@H](CC=O)C[C@@H](C)Br | 1.27 ± 0.03 | -1.44 ± 0.03 | addition |
| C[C@@H](Br)/C=C/C[C@H](C)O | 1.65 ± 0.03 | -1.08 ± 0.03 | addition |
| C[C@H](Br)/C=C\C[C@H](C)O | 1.70 ± 0.03 | -1.03 ± 0.03 | addition |
| C=COCCCC(C)Br | 2.36 ± 0.03 | -0.75 ± 0.03 | addition |

O.OB(O)CCBr

| product | barrier (eV) | reaction energy (eV) | kind |
|---|---|---|---|
| CCBr.OB(O)O | 1.70 ± 0.02 | -0.66 ± 0.02 |  |

CC(=O)C(C)Br.O

| product | barrier (eV) | reaction energy (eV) | kind |
|---|---|---|---|
| CC(Br)C(C)(O)O | 1.64 ± 0.02 | -0.34 ± 0.02 | addition |
| C.CC(Br)C(=O)O | 3.12 ± 0.02 | -0.40 ± 0.02 |  |

COCCCBr.O

| product | barrier (eV) | reaction energy (eV) | kind |
|---|---|---|---|
| Br.COCCCO | 2.50 ± 0.02 | 0.43 ± 0.02 |  |
| CO.OCCCBr | 3.36 ± 0.02 | 0.22 ± 0.02 |  |